Easiest reactions found, calculated (gas phase, no zero-point energy; relative to separate molecules; products apart, ions in contact; closed-shell steps only; machine-learned potential)

CP(C)(=O)c1cccc(OC(F)(F)F)c1
- C=P(C)(O)c1cccc(OC(F)(F)F)c1: barrier 245 ± 4 kJ/mol   reaction energy 153 ± 4 kJ/mol


CCO[SiH2]O.N=C([C]O)NN
- CCO[SiH2]OC(O)C(=N)NN: barrier 56 ± 3 kJ/mol   reaction energy -247 ± 3 kJ/mol


C=CCC(C)([O-])O
- C=C[CH2-].CC(=O)O: barrier 86 ± 1 kJ/mol   reaction energy 78 ± 1 kJ/mol
- C=[C-]CC(C)(O)O: barrier 115 ± 1 kJ/mol   reaction energy 102 ± 1 kJ/mol
- CC1(O)C[CH-]CO1: barrier 123 ± 1 kJ/mol   reaction energy 117 ± 2 kJ/mol
- C.C=CCC(=O)[O-]: barrier 161 ± 1 kJ/mol   reaction energy -100 ± 1 kJ/mol
- [CH2-]/C=C/C(C)(O)O: barrier 161 ± 1 kJ/mol   reaction energy 68 ± 1 kJ/mol
- C=CCC([CH2-])(O)O: barrier 198 ± 1 kJ/mol   reaction energy 133 ± 1 kJ/mol


CC/C(C)=C(/O)C(C)(C)Cl
- C=C(C)/C(O)=C(/C)CC.Cl: barrier 184 ± 3 kJ/mol   reaction energy 68 ± 3 kJ/mol
- CCC(C)C(=O)C(C)(C)Cl: barrier 256 ± 3 kJ/mol   reaction energy -61 ± 3 kJ/mol
- C.C/C=C(C)\C(O)=C(\C)Cl: barrier 374 ± 9 kJ/mol   reaction energy 71 ± 3 kJ/mol
- C.CC1=C(O)[C@](C)(Cl)[C@H]1C: barrier 439 ± 9 kJ/mol   reaction energy 73 ± 3 kJ/mol


C=CPC(C)Cl.Cl/C(Br)=C1/OP1
- C[C@H](Cl)/P=C/C[C@]1([C@@H](Cl)Br)OP1: barrier 120 ± 4 kJ/mol   reaction energy -156 ± 4 kJ/mol
- C[C@@H](Cl)P[C@@H](C)[C@@](Cl)(Br)C1=PO1: barrier 123 ± 4 kJ/mol   reaction energy -70 ± 4 kJ/mol
- C[C@H](Cl)PCC[C@](Cl)(Br)C1=PO1: barrier 136 ± 4 kJ/mol   reaction energy -78 ± 4 kJ/mol


CC1=NOCO1.[O-]C12C#S1=[N+]2Br
- O=C1C(CC2=NOCO2)SN1Br: barrier 136 ± 4 kJ/mol   reaction energy -304 ± 4 kJ/mol


C#CSC(O)CO
- C=C=S.O=CCO: barrier 122 ± 2 kJ/mol   reaction energy -2 ± 2 kJ/mol
- C=C=S.O/C=C\O: barrier 167 ± 2 kJ/mol   reaction energy 28 ± 2 kJ/mol
- C#CS.O=CCO: barrier 194 ± 2 kJ/mol   reaction energy 64 ± 2 kJ/mol
- C=C1OCC(O)S1: barrier 238 ± 2 kJ/mol   reaction energy -125 ± 2 kJ/mol


C[N+](C)=CC(C=O)C(C)(C)C
- C.C[N+]#CC(C=O)C(C)(C)C: barrier 410 ± 3 kJ/mol   reaction energy 83 ± 3 kJ/mol